Calculated reactions and barriers (gas phase, no zero-point energy; reactants and products apart; closed-shell steps only)

reactant: C=C1[C@H]2C[O:1][C@:2]1(C)[NH:3]2
product: C=C1C(C[OH:1])[N:3]=[C:2]1C
bonds: broken O1–C2, N3–H4; formed O1–H4
barrier: 41.6 ± 0.7 kcal/mol
reaction energy: -9.7 ± 0.6 kcal/mol

reactant: C[C@]12OC[C@H]([C:2]1=[CH2:1])[NH:3]2
product: C[C@]12OC[C@@H]3[C@:2]1([CH3:1])[N:3]32
bonds: broken N3–H4; formed C1–H4, C2–N3
barrier: 67.5 ± 0.6 kcal/mol
reaction energy: -4.7 ± 0.6 kcal/mol

reactant: C[C@@H]1OC[N:2]([O:1]C)[CH2:3][C@H]1N
product: C[C@@H]1OC[N:2]=[CH:3][C@H]1N.C[OH:1]
bonds: broken O1–N2, C3–H4; formed O1–H4
barrier: 64.5 ± 0.7 kcal/mol
reaction energy: -18.2 ± 0.7 kcal/mol

reactant: CON1C[C@@H](N)[C@H:2]([CH3:3])[O:1]C1
product: CON(CC(N)[CH:2]=[CH2:3])C[OH:1]
bonds: broken O1–C2, C3–H4; formed O1–H4
barrier: 73.0 ± 0.7 kcal/mol
reaction energy: 13.4 ± 0.7 kcal/mol

reactant: C[C@@H]1OC[N:2]([O:1]C)[CH2:4][C@H:3]1N
product: C[C@@H]1OC[N:2]([CH2:4][O:1]C)[C@H:3]1N
bonds: broken O1–N2, C3–C4; formed O1–C4, N2–C3
barrier: 79.4 ± 0.8 kcal/mol
reaction energy: -24.9 ± 0.7 kcal/mol

reactant: C1O[C:2](=[NH:1])O1.S/C([C-]1[CH:4]2O[S+:5]12)=[CH:3]/Cl
product: SC1=C2[C@H:4](O[S:5]2)[NH:1][C:2]2(OCO2)[C@H:3]1Cl
bonds: broken C4–S5; formed N1–C4, C2–C3
barrier: 40.0 ± 1.0 kcal/mol
reaction energy: -17.2 ± 0.9 kcal/mol

reactant: C1OC(=[NH:1])O1.S/C([C-]1[CH:3]2O[S+:4]12)=[CH:2]/Cl
product: S/C(=C1/[CH2:3]O[S:4]1)[CH:2](Cl)[N:1]=C1OCO1
bonds: broken N1–H5, C3–S4; formed N1–C2, H5–C3
barrier: 57.7 ± 1.0 kcal/mol
reaction energy: -14.2 ± 0.9 kcal/mol

reactant: C/[C:1](=[NH+]\[BH2-:2]C)C(F)F
product: C[CH:1](N[BH:2]C)C(F)F
bonds: broken B2–H3; formed C1–H3
barrier: 25.0 ± 0.6 kcal/mol
reaction energy: -37.7 ± 0.6 kcal/mol

reactant: FC(F)/C(=[NH+]/[BH2-:3][CH3:2])[CH3:1]
product: FC(F)C(N[BH2:3])=[CH2:1].[CH4:2]
bonds: broken C1–H4, C2–B3; formed H4–C2
barrier: 44.5 ± 0.6 kcal/mol
reaction energy: -4.6 ± 0.6 kcal/mol

reactant: C/C(C(F)F)=[NH+:1]\[BH2-:2]C
product: C/C(C(F)F)=[N:1]/[BH:2]C.[H:3][H:4]
bonds: broken N1–H3, B2–H4; formed H3–H4
barrier: 44.7 ± 0.6 kcal/mol
reaction energy: 3.8 ± 0.6 kcal/mol

reactant: C/[C:1](C(F)F)=[NH+:2]\[BH2-:3]C
product: C[C:1]1(C(F)F)[NH2+:2][BH-:3]1C
bonds: broken B3–H4; formed C1–B3, N2–H4
barrier: 52.1 ± 0.6 kcal/mol
reaction energy: -10.8 ± 0.6 kcal/mol

reactant: C/[C:1](=[NH+]\[BH2-:3][CH3:2])C(F)F
product: C[C:1](N[BH2:3])(C(F)F)[CH3:2]
bonds: broken C2–B3; formed C1–C2
barrier: 55.4 ± 2.1 kcal/mol
reaction energy: -28.9 ± 0.6 kcal/mol

reactant: CPO[C:1](=O)[Cl:2].S=C(Cl)[BH2:3]
product: CPO[CH:1]=O.S=C(Cl)[BH:3][Cl:2]
bonds: broken C1–Cl2, B3–H4; formed C1–H4, Cl2–B3
barrier: 16.8 ± 0.7 kcal/mol
reaction energy: -30.0 ± 0.7 kcal/mol

reactant: C#CC1=C[CH2:1][C:2]1=O
product: C#CC(C=[CH2:1])=[C:2]=O
bonds: broken C1–C2
barrier: 28.8 ± 0.3 kcal/mol
reaction energy: -0.2 ± 0.3 kcal/mol

reactant: O=C1C(C#[CH:1])=C[CH2:2]1
product: O=C1C(=C=[CH2:1])C=[CH:2]1
bonds: broken C2–H3; formed C1–H3
barrier: 82.4 ± 0.3 kcal/mol
reaction energy: 1.6 ± 0.3 kcal/mol

reactant: C#C[C:1]1=[CH:2][CH2:3]C1=O
product: C#C[C@@:1]12C(=O)[C@@H:3]1[CH2:2]2
bonds: broken C3–H4; formed C1–C3, C2–H4
barrier: 85.4 ± 2.0 kcal/mol
reaction energy: 23.5 ± 0.3 kcal/mol

reactant: C#C[C:1]1=C[CH2:2][C:3]1=[O:4]
product: C#C[C@:1]12C=[CH:2][C@H:3]1[O:4]2
bonds: broken C2–H5; formed C1–O4, C3–H5
barrier: 85.7 ± 2.0 kcal/mol
reaction energy: 49.5 ± 0.3 kcal/mol

reactant: C#CC1=C[CH2:1]C1=[O:2]
product: C#CC1=C([OH:2])[CH:1]=C1
bonds: broken C1–H3; formed O2–H3
barrier: 93.7 ± 0.3 kcal/mol
reaction energy: 44.0 ± 0.3 kcal/mol

reactant: CC(C)(C)C(N=[CH2:1])=[NH:2]
product: CC(C)(C)C1=N[CH2:1][NH:2]1
bonds: formed C1–N2
barrier: 45.9 ± 0.6 kcal/mol
reaction energy: 7.9 ± 0.6 kcal/mol

reactant: C[C:3](C)([C:2](=N)N=[CH2:1])[CH3:4]
product: C[C:3](C)=[CH2:4].N=[C:2]=N[CH3:1]
bonds: broken C2–C3, C4–H5; formed C1–H5
barrier: 61.6 ± 0.6 kcal/mol
reaction energy: 19.9 ± 0.6 kcal/mol

reactant: CC(C)(C)[C:3](=N)[N:2]=[CH2:1]
product: CC(C)(C)[CH:3]=N.[CH:1]#[N:2]
bonds: broken C1–H4, N2–C3; formed C3–H4
barrier: 91.3 ± 0.6 kcal/mol
reaction energy: 8.4 ± 0.6 kcal/mol

reactant: CC1(C)CCC(Cl)[N:1]1[SH:2]
product: CC1(C)CCC(Cl)[NH+:1]1[S-:2]
bonds: broken S2–H3; formed N1–H3
barrier: 48.3 ± 0.6 kcal/mol
reaction energy: 18.8 ± 0.6 kcal/mol

reactant: CC1(C)CC[CH:1]([Cl:2])[N:3]1[SH:4]
product: CC1(C)CC[CH:1]=[N:3]1.[Cl:2][SH:4]
bonds: broken C1–Cl2, N3–S4; formed Cl2–S4
barrier: 56.4 ± 0.7 kcal/mol
reaction energy: 17.8 ± 0.6 kcal/mol

reactant: C[C:1]1(C)N([SH:3])C(Cl)C[CH2:2]1
product: C[C:1](C)=[N+](C(Cl)C[CH3:2])[S-:3]
bonds: broken C1–C2, S3–H4; formed C2–H4
barrier: 74.6 ± 0.6 kcal/mol
reaction energy: 19.2 ± 0.7 kcal/mol

reactant: C[C:2]1([CH3:1])CCC(Cl)[N:3]1S
product: C[C:2](CCC(Cl)[NH:3]S)=[CH2:1]
bonds: broken C1–H4, C2–N3; formed N3–H4
barrier: 74.7 ± 0.6 kcal/mol
reaction energy: 18.0 ± 0.6 kcal/mol

reactant: NSCC1=C[CH2:1][O:2]1
product: NSCC(C=[CH2:1])=[O:2]
bonds: broken C1–O2
barrier: 27.1 ± 0.5 kcal/mol
reaction energy: -27.3 ± 0.5 kcal/mol

reactant: C1OC([CH2:3][S:2][NH2:1])=[CH:4]1
product: C1OC(=[CH2:3])[CH2:4]1.[NH:1]=[S:2]
bonds: broken N1–H5, S2–C3; formed C4–H5
barrier: 39.0 ± 0.5 kcal/mol
reaction energy: 34.1 ± 2.1 kcal/mol

reactant: NS[CH2:1][C:2]1=CC[O:3]1
product: NS[CH:1]=[C:2]=CC[OH:3]
bonds: broken C1–H4, C2–O3; formed O3–H4
barrier: 80.8 ± 0.5 kcal/mol
reaction energy: 0.8 ± 0.5 kcal/mol

reactant: C/C(=C(/C#[N:2])ON)[OH:1]
product: CC(C(=C=[NH:2])ON)=[O:1]
bonds: broken O1–H3; formed N2–H3
barrier: 45.0 ± 0.6 kcal/mol
reaction energy: 18.9 ± 0.6 kcal/mol

reactant: CC[C@]1([OH:1])[C:2](N)=CN[C@H:3]1[SiH3:4]
product: CC[C@]1([O:1][SiH3:4])[C@H:2](N)C=[NH+][CH-:3]1
bonds: broken O1–H5, C3–Si4; formed O1–Si4, C2–H5
barrier: 50.7 ± 0.8 kcal/mol
reaction energy: 9.8 ± 0.7 kcal/mol

reactant: CC[C@@]1([OH:1])[C@H]([SiH3])N[CH:3]=[C:2]1N
product: CC[C@@]12[C@H]([SiH3])N[CH2:3][C@:2]1(N)[O:1]2
bonds: broken O1–H4; formed O1–C2, C3–H4
barrier: 56.6 ± 0.8 kcal/mol
reaction energy: 7.5 ± 0.7 kcal/mol

reactant: CC[C@:1]1([OH:2])C(N)=C[NH:3][C@H]1[SiH3]
product: CC[C:1]1=C(N)C=[N:3]C1[SiH3].[OH2:2]
bonds: broken C1–O2, N3–H4; formed O2–H4
barrier: 59.6 ± 0.7 kcal/mol
reaction energy: -2.8 ± 0.7 kcal/mol

reactant: NC1=[CH:4]N[C@@H]([SiH3])[C@:3]1(O)[CH2:2][CH3:1]
product: NC1=[C:3](O)C([SiH3])N[CH2:4]1.[CH2:1]=[CH2:2]
bonds: broken C1–H5, C2–C3; formed C4–H5
barrier: 66.1 ± 0.7 kcal/mol
reaction energy: 30.8 ± 0.7 kcal/mol

reactant: C[CH2:1][C@@:2]1([OH:3])C(N)=CN[C@@H]1[SiH3]
product: C[CH3:1].NC1=CNC([SiH3])[C:2]1=[O:3]
bonds: broken C1–C2, O3–H4; formed C1–H4
barrier: 82.3 ± 2.1 kcal/mol
reaction energy: 0.8 ± 0.7 kcal/mol

reactant: C=C[C@H]1C[C@@:1]2([CH3:2])[C@@](C)(O1)[CH2:3]2
product: C=CC1C[C:1](=[CH2:2])C(C)([CH3:3])O1
bonds: broken C1–C3, C2–H4; formed C3–H4
barrier: 74.6 ± 2.0 kcal/mol
reaction energy: -7.8 ± 0.4 kcal/mol

reactant: C=C[C@H]1C[C@:1]2(C)C[C@:2]2([CH3:3])O1
product: C=C[C@H]1C[C@H:1](C)C[C:2](=[CH2:3])O1
bonds: broken C1–C2, C3–H4; formed C1–H4
barrier: 76.7 ± 2.0 kcal/mol
reaction energy: -7.7 ± 0.4 kcal/mol

reactant: C=[CH:1][C@H:2]1C[C@]2(C)C[C@]2(C)[O:3]1
product: C=[C:1]=[CH:2]C[C@]1(C)C[C@]1(C)[OH:3]
bonds: broken C1–H4, C2–O3; formed O3–H4
barrier: 78.8 ± 0.4 kcal/mol
reaction energy: 22.9 ± 0.4 kcal/mol